Calculated reactions, lowest barriers found (gas phase, electronic energies; products apart, ions in contact; closed-shell steps only; from a machine-learned potential)

O=C1BCC1

| product | barrier (kJ/mol) | reaction energy (kJ/mol) |
|---|---|---|
| B1OC12CC2 | 113 ± 2 | -25 ± 1 |
| C=C[BH2-]C#[O+] | 129 ± 2 | -81 ± 2 |
| B=CCC=O | 137 ± 2 | 58 ± 1 |

C1=C(Cc2ccccc2)C1

| product | barrier (kJ/mol) | reaction energy (kJ/mol) |
|---|---|---|
| C=C/C=C\c1ccccc1 | 249 ± 2 | -145 ± 2 |
| C1=C[C@@H]2[C@H](C=C1)[C@@H]2C1=CC1 | 302 ± 9 | 150 ± 2 |
| C1=CCC2(C=C1)CC21C=C1 | 314 ± 2 | 208 ± 2 |

CC(=O)CC1C=C1C(C)(C)C

| product | barrier (kJ/mol) | reaction energy (kJ/mol) |
|---|---|---|
| C=C(C)OC1C=C1C(C)(C)C | 187 ± 2 | 63 ± 2 |
| C=C(O)CC1C=C1C(C)(C)C | 287 ± 2 | 50 ± 2 |
| C/C(O)=C\C1C=C1C(C)(C)C | 290 ± 2 | 45 ± 2 |
| C=C1C=C1C(C)(C)C.CC=O | 318 ± 2 | 134 ± 2 |

CC(C)(C)C1=CC1C(=O)O

| product | barrier (kJ/mol) | reaction energy (kJ/mol) |
|---|---|---|
| CC(C)(C)C1=CC1.O=C=O | 169 ± 2 | 3 ± 2 |
| CC(C)(C)c1ccc(O)o1 | 223 ± 9 | -100 ± 2 |
| CC(C)(C)C1=CC1=C(O)O | 344 ± 2 | 175 ± 2 |
| CC(C)(C)C1=CC1=C=O.O | 364 ± 2 | 230 ± 2 |

O=C=C=CCC1CN1

| product | barrier (kJ/mol) | reaction energy (kJ/mol) |
|---|---|---|
| [CH2-]/[NH+]=C/CC=C=C=O | 198 ± 2 | 92 ± 3 |
| O=C=C[C@@H]1C[C@H]2CN21 | 211 ± 2 | -21 ± 2 |
| C/N=C/CC=C=C=O | 282 ± 2 | -47 ± 2 |

COC(=O)C1C=C1C(C)=O

| product | barrier (kJ/mol) | reaction energy (kJ/mol) |
|---|---|---|
| CO[C@@]12OC(C)=C3[C@@H](O1)[C@H]32 | 270 ± 2 | 264 ± 2 |
| COC(=O)C1=CC/1=C(\C)O | 275 ± 2 | 94 ± 2 |
| C=C(O)C1=CC1C(=O)OC | 291 ± 2 | 37 ± 2 |

COC(C)(N)ON

| product | barrier (kJ/mol) | reaction energy (kJ/mol) |
|---|---|---|
| COC(C)=N.NO | 196 ± 2 | 36 ± 2 |
| CC(=N)ON.CO | 208 ± 2 | 44 ± 2 |
| COC(C)=[NH2+].N[O-] | 269 ± 9 | 248 ± 9 |
| CC(N)=O.CON | 317 ± 2 | -13 ± 2 |
| C=C(OC)ON.N | 322 ± 2 | 100 ± 2 |

COC(=O)CSCc1ccccc1

| product | barrier (kJ/mol) | reaction energy (kJ/mol) |
|---|---|---|
| COC(=O)CSCC1=C=CC=CC1 | 466 ± 4 | 322 ± 4 |